Isomers by computed energy, eV (gas phase, electronic energies; best shapes found; machine-learned potential, ±0.02 eV)

CN1CCC(C)(S)C1 < CC(=S)CCN(C)C < CN(C)CCC1CS1 < C=C(S)CCN(C)C < CN(C)C[C@@H]1C[C@@H]1S
0.00, 0.58, 0.70, 0.82, 1.13

---

CC(=N)/C(Cl)=C(/C)Br < C=C(Br)/C(Cl)=C(/C)N < C=C(N)/C(Cl)=C(/C)Br
0.00, 0.06, 0.15